Calculated reactions (gas phase, no zero-point energy; products apart; machine-learned potential, ±0.6 kcal/mol)

reactant: CO[C:1](C1CC1)([CH3:2])[Cl:3]
product: CO[C:1](C1CC1)=[CH2:2].[ClH:3]
bonds: broken C1–Cl3, C2–H4; formed Cl3–H4
barrier: 29.0 kcal/mol
reaction energy: 19.7 kcal/mol

reactant: CO[C:1](C)([Cl:2])[CH:3]1C[CH2:4]1
product: CO/[C:1](C)=[CH:3]/C[CH2:4][Cl:2]
bonds: broken C1–Cl2, C3–C4; formed Cl2–C4
barrier: 55.2 kcal/mol
reaction energy: -5.2 kcal/mol

reactant: C[C:3](C1CC1)([O:2][CH3:1])[Cl:4]
product: C[C:3](C1CC1)=[O:2].[CH3:1][Cl:4]
bonds: broken C1–O2, C3–Cl4; formed C1–Cl4
barrier: 66.1 kcal/mol
reaction energy: 1.4 kcal/mol

reactant: C[O:1][C:2](Cl)(C1CC1)[CH3:3]
product: C[OH:1].Cl[C:2](C1CC1)=[CH2:3]
bonds: broken O1–C2, C3–H4; formed O1–H4
barrier: 73.8 kcal/mol
reaction energy: 23.1 kcal/mol

reactant: C[O:1][C:2](C)(Cl)[CH:3]1C[CH2:4]1
product: C[O:1][CH2:4]C/[CH:3]=[C:2](\C)Cl
bonds: broken O1–C2, C3–C4; formed O1–C4
barrier: 84.7 kcal/mol
reaction energy: -0.6 kcal/mol

reactant: C1CC1[C:3]([O:2][CH3:1])([CH3:4])[Cl:5]
product: C1CC1[C:3](=[O:2])[CH2:4][CH3:1].[ClH:5]
bonds: broken C1–O2, C3–Cl5, C4–H6; formed C1–C4, Cl5–H6
barrier: 93.7 kcal/mol
reaction energy: -5.2 kcal/mol